Calculated reactions, lowest barriers found (gas phase, no zero-point energy; reactants and products apart; closed-shell steps only)

From O=COC1OCCO1

| product | barrier (kJ/mol) | reaction energy (kJ/mol) |
|---|---|---|
| O=COCCOC=O | 199 ± 1 | -38 ± 1 |
| O=COCCO.[C-]#[O+] | 212 ± 1 | +7 ± 1 |
| OC1OCCO1.[C-]#[O+] | 277 ± 1 | +34 ± 1 |
| CC=O.O=COC=O | 338 ± 2 | +25 ± 1 |
| O=CCOCOC=O | 392 ± 8 | +47 ± 1 |
| O[C@H]1O[C@@H]2OC[C@H]1O2 | 392 ± 1 | +26 ± 1 |

* * *

From CO/C=C/C1(C)CCCC1

| product | barrier (kJ/mol) | reaction energy (kJ/mol) |
|---|---|---|
| CC1(C2COC2)CCCC1 | 345 ± 2 | +15 ± 2 |

* * *

From CCC(N)(N)OC(C)NSC

| product | barrier (kJ/mol) | reaction energy (kJ/mol) |
|---|---|---|
| CC=C(N)N.CSNC(C)O | 185 ± 3 | +74 ± 3 |
| C=S.CCC(N)(N)OC(C)N | 248 ± 3 | +75 ± 3 |
| C/C=C(\N)OC(C)NSC.N | 306 ± 3 | +81 ± 3 |

* * *

From CC(F)OC#N.NP1CO1

| product | barrier (kJ/mol) | reaction energy (kJ/mol) |
|---|---|---|
| CC(F)OC(=N)NP1CO1 | 194 ± 3 | -117 ± 3 |

* * *

From CCOCC(F)(Cl)CC

| product | barrier (kJ/mol) | reaction energy (kJ/mol) |
|---|---|---|
| C/C=C(/F)COCC.Cl | 247 ± 3 | +96 ± 3 |
| CCOC(F)(CC)CCl | 269 ± 3 | -27 ± 3 |
| CCO/C=C(/Cl)CC.F | 277 ± 3 | +63 ± 3 |
| CCO/C=C(\Cl)CC.F | 288 ± 3 | +62 ± 3 |
| C=C.CCC(F)(Cl)CO | 294 ± 3 | +73 ± 3 |
| CCOC(Cl)(CC)CF | 327 ± 3 | -1 ± 3 |
| CCOC[C@H](F)[C@@H](C)Cl | 327 ± 3 | +13 ± 3 |

* * *

From CN(C(=O)Cl)C(=O)CCN

| product | barrier (kJ/mol) | reaction energy (kJ/mol) |
|---|---|---|
| CN(C=O)C(=O)CC=N.Cl | 173 ± 3 | +64 ± 3 |
| CN(C(=O)Cl)/C(O)=C/CN | 209 ± 3 | +63 ± 3 |
| C/N=C(/O)Cl.NCC=C=O | 217 ± 3 | +204 ± 3 |
| C=C(O)N(C)C(=O)Cl.C=N | 223 ± 3 | +172 ± 3 |
| CO/C(Cl)=N/C(=O)CCN | 323 ± 3 | +87 ± 3 |

* * *

From CCN(CN)C(F)NC

| product | barrier (kJ/mol) | reaction energy (kJ/mol) |
|---|---|---|
| C=N.CCNC(F)NC | 238 ± 3 | +78 ± 3 |
| CC/N=C/F.CNCN | 307 ± 3 | +86 ± 3 |
| CCN(C=N)CN.CF | 355 ± 3 | +53 ± 3 |

* * *

From C=CC(=C)/C(O)=N\C

| product | barrier (kJ/mol) | reaction energy (kJ/mol) |
|---|---|---|
| C=CC(=C)C(=O)NC | 142 ± 2 | -58 ± 2 |
| C=C/C(C)=C(\O)N=C | 165 ± 2 | +18 ± 2 |
| C=N[C@]1(O)C(=C)[C@@H]1C | 228 ± 2 | +132 ± 2 |

* * *

From C=COC(=O)Cc1ccc(F)cc1

| product | barrier (kJ/mol) | reaction energy (kJ/mol) |
|---|---|---|
| O=C1CC2=C[C@H]3C(F)=C[C@@H]2C[C@H]3O1 | 269 ± 4 | +175 ± 4 |
| C=CO.O=C=Cc1ccc(F)cc1 | 313 ± 4 | +142 ± 4 |

* * *

From CSS/C(C)=C(\Cl)CC=C=O

| product | barrier (kJ/mol) | reaction energy (kJ/mol) |
|---|---|---|
| CSS[C@]1(C)C(=O)[C@H]2C[C@]21Cl | 137 ± 3 | +19 ± 3 |
| C=S.CC(=S)C(Cl)CC=C=O | 197 ± 3 | +122 ± 3 |
| C#COC(C)(SSC)C(=C)Cl | 257 ± 3 | +164 ± 3 |
| C/C(S)=C(/Cl)CC=C=O.C=S | 297 ± 3 | +131 ± 3 |
| CSS/C(C)=C(\Cl)CC#CO | 386 ± 3 | +127 ± 3 |

* * *

From C[C@H](N)[C@@H]1N[C@H]1F

| product | barrier (kJ/mol) | reaction energy (kJ/mol) |
|---|---|---|
| C[C@H](N)[C@H]1C=N1.F | 244 ± 2 | +91 ± 2 |
| CC(N)C(=N)CF | 297 ± 9 | -62 ± 2 |

* * *

From C=N[C@]1(C)O[C@@H](C)[C@H](F)O1

| product | barrier (kJ/mol) | reaction energy (kJ/mol) |
|---|---|---|
| C/C(=N/CF)OC(C)C=O | 183 ± 3 | +39 ± 3 |
| C/N=C(/C)OC(F)C(C)=O | 209 ± 3 | +11 ± 3 |